Lowest calculated barriers found (gas phase, no zero-point energy; products apart; machine-learned potential, ±1.1 kcal/mol)

**O=C(/C=C\C(O)Oc1ccccc1)CF**
* O=C1C=CC=C[C@@H]1[C@@H](/C=C\O)C(=O)CF, barrier 28.5 kcal/mol   ΔE = +10.7 kcal/mol  ([3,3] sigmatropic shift)
* O=C/C=C\C(=O)CF.Oc1ccccc1, barrier 45.2 kcal/mol   ΔE = +10.8 kcal/mol